Lowest calculated barriers found (gas phase, no zero-point energy; products apart; ±0.03 eV)

reaction, barrier, reaction energy (eV)
C=C(OC(P)S)N(C)OC >> CON(C)C(C)=O.PC=S  1.02  -0.50
C=C(OC(P)S)N(C)OC >> C/N=C(\C)OC(P)S.C=O  1.24  -1.53
C=C(OC(P)S)N(C)OC >> C/N=C(/C)OC(P)S.C=O  1.28  -1.27
C=C(OC(P)S)N(C)OC >> CON(C)C(C)=O.P=CS  1.37  -0.63
C=C(OC(P)S)N(C)OC >> C=C(O)N(C)OC.PC=S  1.85  +0.46
C=C(OC(P)S)N(C)OC >> C=C(OC=P)N(C)OC.S  2.39  +0.72